[1,3] hydrogen shift, calculated barrier and reaction energy (gas phase, no zero-point energy; closed-shell steps only)

barrier, reaction energy in kcal/mol
- CP(C)(=O)CF → CP(C)(O)=CF: 60.8 ± 0.4, 43.7 ± 0.4
- CP(C)(=O)CBr → CP(C)(O)=CBr: 56.5 ± 0.4, 36.8 ± 0.4
- C[C@H](O)[C@]1(N)[C@H](C)CO[C@H]1F → C[C-]1CO[C@@H](F)[C@]1([NH3+])[C@H](C)O: 73.8 ± 0.8, 67.5 ± 0.8
- CCN[C@H](S)O[C@@H]1B[C@H]1CC → CC[NH2+][C@H]([S-])O[C@@H]1B[C@H]1CC: 29.1 ± 0.8, 14.1 ± 0.8
- OC1=CCC(F)O1 → O=C1CCC(F)O1: 58.6 ± 0.5, -24.2 ± 0.5
- CP(C)(=O)CC=O → C=P(C)(O)CC=O: 57.4 ± 0.5, 36.1 ± 0.5
- CCC/C(F)=N/C → CC/C=C(\F)NC: 71.1 ± 0.5, 10.3 ± 0.5
- CC1CN=C=C1N → CC1CN=CC1=N: 19.5 ± 0.5, -58.4 ± 0.5
- O=CC(O)C(O)O → O/C=C(/O)C(O)O: 76.5 ± 0.3, 8.4 ± 0.3
- CC(=O)CCP(C)(C)=O → CC(=O)CC=P(C)(C)O: 61.6 ± 0.6, 34.3 ± 0.6
- CC1=NCC/C(=N/N)O1 → C=C1NCC/C(=N/N)O1: 69.9 ± 0.6, 15.1 ± 0.6
- C[Si](C)(C)CP(C)(C)=O → C=P(C)(O)C[Si](C)(C)C: 59.1 ± 0.7, 37.5 ± 0.6
- C=CC(C(=O)[SiH3])/C(C)=C/NC → C=CC(=C(\O)[SiH3])/C(C)=C/NC: 68.7 ± 0.8, -1.6 ± 0.8
- CP(C)(=O)C[N+](=O)[O-] → CP(C)(O)=C[N+](=O)[O-]: 49.8 ± 0.6, 17.5 ± 0.6
- CC/C=C/C(=O)CF → CC/C=C/C(O)=C\F: 67.1 ± 0.6, 11.7 ± 0.6
- CP(C)(=O)CCC#N → C=P(C)(O)CCC#N: 58.4 ± 0.6, 37.0 ± 0.6
- CS(=O)CP(C)(C)=O → C[S+](O)C=P(C)(C)[O-]: 46.0 ± 0.6, 20.6 ± 0.6
- CP(C)(=O)CCN → C=P(C)(O)CCN: 59.3 ± 0.5, 36.2 ± 0.5
- C=C=CC(=C=C(S)CC)SC → C=C=C/C(=C\C(=S)CC)SC: 37.9 ± 0.8, -14.2 ± 0.8
- C=CC[C@H](O)[C@H](O)C=O → C=CCC(O)/C(O)=C\O: 77.0 ± 0.4, 9.3 ± 0.4
- CP(C)(=O)CC(F)(F)F → C=P(C)(O)CC(F)(F)F: 58.4 ± 0.6, 37.0 ± 0.6
- C#CC(=S)/N=C/NC → C#CC(=S)N/C=N/C: 41.9 ± 0.6, -1.6 ± 0.6
- C=C1NC=C(N)[SiH2]1 → C=C1NCC(=N)[SiH2]1: 73.6 ± 0.5, 5.1 ± 0.5
- C#CSCC(=S)CC → C#CSC/C(S)=C\C: 59.6 ± 0.6, 1.9 ± 0.6
- COCP(C)(C)=O → C=P(C)(O)COC: 58.5 ± 0.5, 37.0 ± 0.5